Computed reactions and their energies (gas phase, no zero-point energy; ±0.02 eV)

Reactions of CC(=C=O)N1CS1

| product | reaction energy (eV) | kind |
|---|---|---|
| CC1=NCSC1=O | -2.64 | [1,3] shift of a group |
| C/C(C=O)=N/C=S | -1.26 |  |
| CC(=C=O)/N=C/S | -0.90 |  |
| CC(=C=O)NC=S | -1.25 |  |
| C=[S+][N-]C(C)=C=O | 0.33 | ring opening |